Addition, calculated reaction energy and barrier (electronic energies, gas phase; relative to separate molecules; closed-shell steps only)

reaction energy, barrier in kJ/mol
BC.C#CCC=C=O>>C#CC/C=C/OBC  -247 ± 2  24 ± 2
Br.CN(C)/C=C\C1CC1>>CN(C)C(Br)CC1CC1  -117 ± 3  -5 ± 3
COC=C=O.P>>COC(P)C=O  -140 ± 2  106 ± 2
C=CC=C=O.P>>C=CC(P)C=O  -88 ± 2  156 ± 2
CO/C=C/N(C)C.c1c[nH]cn1>>COCC(C1N=CC=N1)N(C)C  -17 ± 4  147 ± 4
C#N.CN(C)/C=C\CN>>CN(C)C(C=N)/C=C/N  -58 ± 3  166 ± 3
C=C/C=C/OC.O=C=CCF>>C=CC(COC)OC#CCF  105 ± 3  222 ± 3
CN(C)/C=C/S(C)(=O)=O.CO>>COC(C=S(C)(=O)O)N(C)C  122 ± 3  140 ± 3
C=P.C[Si](C)(C)C=C=O>>C=PC(C=O)[Si](C)(C)C  -90 ± 3  142 ± 3
C#N.CN(C)/C=C\CCl>>CN(C)C(C=N)/C=C/Cl  -21 ± 3  176 ± 3
F.O=C=Cc1ccc(Cl)cc1>>O=C=C[C@H]1C=CC(Cl)=C[C@@H]1F  104 ± 3  280 ± 3
CN(C)/C=C/c1ccc(N)cc1.Cl>>CN(C)C/C=C1/C=CC(N)=CC1Cl  70 ± 4  125 ± 4
C=CCC=C=O.CCO>>C=CC/C=C(/O)OCC  -57 ± 2  127 ± 2
C=CC=C.COCC=C=O>>C=CC(C)C(=C=O)COC  -85 ± 2  264 ± 9
CC(=O)O.CP(C)C=C=O>>CC(=O)OC(=O)CP(C)C  -87 ± 3  64 ± 3
C1=CP2CC2S1.N#C/N=N\CO>>N#CN(/N=C/O)[C@H]1CS[C@@H]2CP21  -142 ± 4  108 ± 4
CC(C)/C=C/N(C)C.NO>>CC(C)CC(NO)N(C)C  -70 ± 3  200 ± 3
BC.C=C(C)C=C=O>>BCC(=O)C=C(C)C  -113 ± 2  187 ± 2
C1=CCC=C1.O=C=CCC(=O)O>>O=C(O)C/C=C(/O)C1C=CC=C1  -74 ± 2  136 ± 2
CP(C)C=C=O.NN>>CP(C)/C=C(\O)NN  -66 ± 2  112 ± 2
C=CC(=C)OC.O=C=CS>>C=C=C(C/C(O)=C/S)OC  -25 ± 3  117 ± 3
CS.O=C=C[N+](=O)[O-]>>C[SH+]C(=O)C=[N+]([O-])[O-]  2 ± 2  18 ± 2
C/C=C/N(C)C.S>>CC(S)CN(C)C  -73 ± 2  230 ± 2
F.O=C=CC(F)F>>O/C(F)=C/C(F)F  -35 ± 2  171 ± 2
CN(C)/C=C/CCO.F>>CN(C)CC(F)CCO  -35 ± 3  200 ± 3